Easiest reactions found, calculated (gas phase, electronic energies; relative to separate molecules; products apart, ions in contact; closed-shell steps only; machine-learned potential)

From C[C@@]12C[C@@H]1/C2=N\N
→ C=C(C)C=C=NN: barrier 42 ± 1 kcal/mol   reaction energy -22 ± 1 kcal/mol
→ CC1=C(N=N)CC1: barrier 43 ± 1 kcal/mol   reaction energy -24 ± 1 kcal/mol
→ C=CC(C)=C=NN: barrier 45 ± 2 kcal/mol   reaction energy -20 ± 1 kcal/mol
→ C=C1CC=C1NN: barrier 58 ± 1 kcal/mol   reaction energy -16 ± 1 kcal/mol

From N#CP(Cl)OC1NP1
→ N#CP(Cl)OC(=N)P: barrier 56 ± 2 kcal/mol   reaction energy -10 ± 1 kcal/mol
→ N=C1N2PC2OP1Cl: barrier 67 ± 1 kcal/mol   reaction energy -2 ± 1 kcal/mol
→ N=C1P(Cl)OC2NP12: barrier 74 ± 1 kcal/mol   reaction energy -8 ± 1 kcal/mol

From CSC/C(C#N)=N\OCF
→ C=C(C#N)NOCF.C=S: barrier 51 ± 1 kcal/mol   reaction energy 37 ± 1 kcal/mol

From CCCC(O)NC
→ CCCC=O.CN: barrier 39 ± 1 kcal/mol   reaction energy 13 ± 1 kcal/mol  (loss of methylamine)
→ CCC/C=N\C.O: barrier 51 ± 1 kcal/mol   reaction energy 13 ± 1 kcal/mol  (loss of water)
→ CCC/C=N/C.O: barrier 52 ± 1 kcal/mol   reaction energy 9 ± 1 kcal/mol  (loss of water)
→ CC/C=C\NC.O: barrier 53 ± 1 kcal/mol   reaction energy 14 ± 1 kcal/mol  (loss of water)
→ CCC.CNC=O: barrier 79 ± 1 kcal/mol   reaction energy -3 ± 1 kcal/mol
→ CCC(CO)NC: barrier 94 ± 1 kcal/mol   reaction energy 4 ± 1 kcal/mol
→ C/N=C/O.CCC: barrier 104 ± 1 kcal/mol   reaction energy 8 ± 1 kcal/mol

From C=NC1=CNC(C)(C)OC1=O
→ CC1(C)NC2CN=C2C(=O)O1: barrier 41 ± 1 kcal/mol   reaction energy 22 ± 1 kcal/mol  (ring closure (ring of 4))
→ C=NC(=C=O)C=N.CC(C)=O: barrier 45 ± 1 kcal/mol   reaction energy 44 ± 1 kcal/mol  (retro-[4+2] cycloaddition)
→ C=NC(=C=O)/C=N\C(C)(C)O: barrier 68 ± 1 kcal/mol   reaction energy 34 ± 1 kcal/mol
→ C.C=Nc1cnc(C)oc1=O: barrier 90 ± 1 kcal/mol   reaction energy 7 ± 1 kcal/mol  (loss of methane)

From CN(C)CSSCN
→ C=N.CN(C)CSS: barrier 48 ± 1 kcal/mol   reaction energy 25 ± 1 kcal/mol
→ C[N+](C)(C[S-])SCN: barrier 50 ± 1 kcal/mol   reaction energy 39 ± 1 kcal/mol  ([1,3] shift of a group)
→ CN(C)C=S.NCS: barrier 71 ± 2 kcal/mol   reaction energy 9 ± 1 kcal/mol
→ CN(C)SCSCN: barrier 71 ± 1 kcal/mol   reaction energy 13 ± 1 kcal/mol
→ CN(C)CSCSN: barrier 73 ± 1 kcal/mol   reaction energy 11 ± 1 kcal/mol

From C/C(N)=C\OP.CB1[C@@H]2O[C@]12C
→ CB(PO/C=C(\C)N)[C@@H]1O[C@H]1C: barrier 16 ± 1 kcal/mol   reaction energy -49 ± 1 kcal/mol

From CC(C)C1=CCC1N[SiH3]
→ C=C/C(=C/N[SiH3])C(C)C: barrier 27 ± 1 kcal/mol   reaction energy -10 ± 1 kcal/mol  (ring opening)
→ C=C/C(=C\N[SiH3])C(C)C: barrier 42 ± 1 kcal/mol   reaction energy -11 ± 1 kcal/mol  (ring opening)
→ C/C=C(\C=N/[SiH3])C(C)C: barrier 85 ± 1 kcal/mol   reaction energy -6 ± 1 kcal/mol
→ C/C=C(\C=N\[SiH3])C(C)C: barrier 86 ± 1 kcal/mol   reaction energy -11 ± 1 kcal/mol

From CCCC1=NN1.N=C(O)C=O
→ CCCC1=NN1C(O)C(=N)O: barrier 17 ± 1 kcal/mol   reaction energy -15 ± 1 kcal/mol  (addition)
→ CCCC1=NN1C(N)(O)C=O: barrier 39 ± 1 kcal/mol   reaction energy -13 ± 1 kcal/mol  (addition)
→ CCC.N=C(C=O)OC1=NN1: barrier 100 ± 1 kcal/mol   reaction energy 18 ± 1 kcal/mol

From BrOC1=CN1.Oc1cnco1
→ O=C1C=NC=[O+]1.O=C1CN1.[Br-]: barrier -1 ± 1 kcal/mol   reaction energy -54 ± 2 kcal/mol  (loss of bromide)
→ O[C@@]12C=N[C@@H](O1)[C@@]1(OBr)N[C@H]12: barrier 6 ± 1 kcal/mol   reaction energy -58 ± 1 kcal/mol  ([4+2] cycloaddition)

From CO/C(=N/C(N)O)OB(C)O
→ CO/C(=N/C=O)OB(C)O.N: barrier 41 ± 1 kcal/mol   reaction energy 6 ± 1 kcal/mol  (loss of ammonia)
→ CBO.COC(=O)/N=C(\N)O: barrier 42 ± 1 kcal/mol   reaction energy 20 ± 1 kcal/mol
→ COC(=N)OB(C)O.N=CO: barrier 60 ± 1 kcal/mol   reaction energy 7 ± 1 kcal/mol
→ C=O.CB(O)O[C]NC(N)O: barrier 86 ± 1 kcal/mol   reaction energy 46 ± 1 kcal/mol  (loss of formaldehyde)

From C[C@@H]1C=C(F)[C@H]1C
→ C/C=C(F)/C=C/C: barrier 33 ± 1 kcal/mol   reaction energy -12 ± 1 kcal/mol  (ring opening)
→ C[C@@H]1[C@H](F)[C@H]2C[C@@H]12: barrier 84 ± 1 kcal/mol   reaction energy 7 ± 1 kcal/mol
→ C[C@H](F)C1=C[C@H]1C: barrier 95 ± 1 kcal/mol   reaction energy 25 ± 1 kcal/mol
→ C.CC1=C(F)C=C1: barrier 99 ± 2 kcal/mol   reaction energy 57 ± 1 kcal/mol  (loss of methane)